Lowest calculated barriers found (gas phase, no zero-point energy; relative to the pair in contact; products in contact; closed-shell steps only; ±0.6 kcal/mol)

From C=C=C[SiH3].C=C[O-]
- C=CO.[CH-]=C=C[SiH3]: activation energy 7 kcal/mol; reaction energy 5 kcal/mol
- C=CO/C([CH2-])=C/[SiH3]: activation energy 7 kcal/mol; reaction energy -9 kcal/mol
From C#CC=C=C.C=C[O-]
- C#C[C-]=C=C.C=CO: activation energy 3 kcal/mol; reaction energy 0 kcal/mol
- C#C[CH-]C#C.C=CO: activation energy 4 kcal/mol; reaction energy 2 kcal/mol
- [CH-]=C=CC(=C)OC=C: activation energy 10 kcal/mol; reaction energy -11 kcal/mol
- C#C/C=[C-]/COC=C: activation energy 15 kcal/mol; reaction energy 12 kcal/mol
- C=C=C/[C-]=C\OC=C: activation energy 18 kcal/mol; reaction energy 12 kcal/mol
- [CH-]=C(C=C=C)OC=C: activation energy 20 kcal/mol; reaction energy 9 kcal/mol
From C=C=CCF.C=C[O-]
- C=CO.[CH-]=C=CCF: activation energy 8 kcal/mol; reaction energy 7 kcal/mol
- C=CO.[CH2-]C#CCF: activation energy 10 kcal/mol; reaction energy 9 kcal/mol
- C=CO/C([CH2-])=C/CF: activation energy 12 kcal/mol; reaction energy -7 kcal/mol
- C=CO/C([CH2-])=C\CF: activation energy 13 kcal/mol; reaction energy -5 kcal/mol
- C=COC/[C-]=C/CF: activation energy 18 kcal/mol; reaction energy 15 kcal/mol
- C=[C-]C(CF)OC=C: activation energy 21 kcal/mol; reaction energy 21 kcal/mol
From C=C=CCN.C=C[O-]
- C=CO.[CH-]=C=CCN: activation energy 14 kcal/mol; reaction energy 12 kcal/mol
- C=CO/C([CH2-])=C\CN: activation energy 21 kcal/mol; reaction energy 6 kcal/mol
- C=COC/[C-]=C/CN: activation energy 23 kcal/mol; reaction energy 21 kcal/mol
- C=[C-]C(CN)OC=C: activation energy 27 kcal/mol; reaction energy 21 kcal/mol
From C=C=CS(C)(=O)=O.CC(=O)[O-]
- C=C(C=S(C)(=O)[O-])OC(C)=O: activation energy 12 kcal/mol; reaction energy -5 kcal/mol
- C=C=COC(C)=O.CS(=O)[O-]: activation energy 46 kcal/mol; reaction energy 12 kcal/mol
- C=C=CS(=C)(=O)[O-].CC(=O)O: activation energy 64 kcal/mol; reaction energy 21 kcal/mol
- C=C=CS(=O)[O-].COC(C)=O: activation energy 67 kcal/mol; reaction energy 12 kcal/mol
From C=C=CCC#N.CC#[O+]
- N#CC/C=C/CCC#[O+]: activation energy 56 kcal/mol; reaction energy -16 kcal/mol